Partners for SCCl: lowest calculated barriers found (gas phase, electronic energies; reactants and products apart; closed-shell steps only; machine-learned potential)

| partner | products | barrier (kJ/mol) | reaction energy (kJ/mol) |
|---|---|---|---|
| hydrogen chloride | ClCCl.S | 264 ± 1 | 19 ± 1 |
| hydrazoic acid | N/N=N\SCCl | 111 ± 2 | -17 ± 2 |
| furan | ClCSC1C=CCO1 | 143 ± 2 | -22 ± 2 |
| hydrogen cyanide | N=CSCCl | 212 ± 2 | -42 ± 1 |
| vinyl alcohol | Cl.O=CCCS | 153 ± 2 | -72 ± 2 |
| water | OCCl.S | 319 ± 8 | 21 ± 1 |
| hydrogen sulfide | Cl.SCS | 201 ± 2 | -15 ± 1 |
| acetic acid | CC(=O)SCCl.O | 163 ± 2 | 13 ± 2 |
| hydroxyborane | [OH2+][BH2-]SCCl | 86 ± 2 | -11 ± 2 |
| boron trifluoride | F.FB(F)SCCl | 135 ± 2 | 80 ± 2 |